Computed activation energies (electronic energies, gas phase; relative to separate molecules; closed-shell steps only; machine-learned potential)

reaction, barrier (kcal/mol)
CN.COC(=O)OCS(C)(=O)=O>>CNC(O)(OC)OCS(C)(=O)=O  35 ± 1
CC1=C=C(C(C)(C)F)CCC1>>C=CCC(C#CC)C(C)(C)F  56 ± 1
CC1=C=C(C(C)(C)F)CCC1>>CC(C)=C1CCCC(C)=C1F  58 ± 1
COC(=O)OCC(C)(C)C.NN>>CC(C)(C)COC(=O)NN.CO  42 ± 1
COC(=O)OCC(C)(C)C.NN>>COC(O)(NN)OCC(C)(C)C  44 ± 1
C=CC(OC=N)C(=C)C>>C=C/C=C(/C)CNC=O  39 ± 1
C=CC(OC=N)C(=C)C>>C=C(C)/C(=C/C)OC=N  44 ± 1
C=CC(OC=N)C(=C)C>>C=C(C)/C=C/CNC=O  63 ± 1
C=CC(OC=N)C(=C)C>>C#C.CC(C)=COC=N  71 ± 1
C=CC(OC=N)C(=C)C>>C#CC.C/C=C/OC=N  71 ± 1
C#CC(C)(CC)C(=C)N>>C=C=C(C)CC.C=C=N  62 ± 1
C#CC(C)(CC)C(=C)N>>C#CC(C)(CC)C(C)=N  65 ± 1
C#CC(C)(CC)C(=C)N>>C#CC(C)(CC)C(=[CH-])[NH3+]  74 ± 1
C/C=C(S)/C(C)=C/C>>CC1=C(S)[C@H](C)[C@H]1C  37 ± 1
C/C=C(S)/C(C)=C/C>>C=C/C(S)=C(/C)CC  68 ± 1
C=CC(NC(C)=O)OC=N>>C=C/C=N/C(C)=O.NC=O  27 ± 1
C=CC(NC(C)=O)OC=N>>C=CC(/N=C(/C)O)OC=N  35 ± 1
C=CC(NC(C)=O)OC=N>>C=C=CNC(C)=O.NC=O  52 ± 1
C=CC(NC(C)=O)OC=N>>CC(=O)N/C=C/CNC=O  53 ± 1
C=CC(NC(C)=O)OC=N>>CC(=O)N[C@H]1OC=N[C@H]1C  55 ± 1
C=CC(NC(C)=O)OC=N>>C#N.C=CC(O)NC(C)=O  66 ± 1
C=CC(NC(C)=O)OC=N>>CC1=NC(OC=N)CCO1  76 ± 1
C=CC(NC(C)=O)OC=N>>C=C1NC(OC=N)CCO1  79 ± 1
CC[C@]12CN=N[C@H]1O2>>C=C(C=O)CC.N#N  41 ± 1
CC[C@]12CN=N[C@H]1O2>>C=N/N=C\C(=O)CC  42 ± 1
CC[C@]12CN=N[C@H]1O2>>CCC12CN1N=CO2  49 ± 2
CC[C@]12CN=N[C@H]1O2>>CCC1C=NN=CO1  57 ± 1
CC[C@]12CN=N[C@H]1O2>>CCC1=CN=NC1O  58 ± 1
CC[C@]12CN=N[C@H]1O2>>C/C=C1/CN=NC1O  61 ± 1
CC[C@]12CN=N[C@H]1O2>>CCC1=CNN=CO1  66 ± 1
CC/C(=N\COC)C(N)S>>CC/C(=N\COC)C([NH3+])[S-]  31 ± 1
CC/C(=N\COC)C(N)S>>CC/C(C=N)=N\COC.S  43 ± 1
CC/C(=N\COC)C(N)S>>CC/C(NCOC)=C(\N)S  66 ± 1
CC/C(=N\COC)C(N)S>>C.C=C(/N=C/OC)C(N)S  84 ± 1
CNC.COC(=O)OCC=O>>COC(=O)N(C)C.O=CCO  30 ± 1
CNC.COC(=O)OCC=O>>C=NC.COC(=O)OCCO  36 ± 1
CNC.COC(=O)OCC=O>>COC(O)(OCC=O)N(C)C  36 ± 1
CNC.COC(=O)OCC=O>>CNCC(O)COC(=O)OC  78 ± 1
NC1=CSC2ON12>>N/C(C=S)=N/C=O  5 ± 1
C=CC=C.COC(=O)OC[SiH3]>>C/C=C\C[SiH2]COC(=O)OC  31 ± 1
C=CC=C.COC(=O)OC[SiH3]>>COC(=O)C/C=C/COC[SiH3]  86 ± 1
C=CC=C.COC(=O)OC[SiH3]>>C=C[C@H](C)[C@H]([SiH3])OC(=O)OC  88 ± 1